Computed reactions and barriers (electronic energies, gas phase; reactants and products apart; closed-shell steps only)

COC[OH:1].C[CH2:2][OH:3] → COC[O:1][CH2:2]C.[OH2:3] (exchange): broken O1-H4, C2-O3; formed O1-C2, H4-O3; barrier 296 ± 1 kJ/mol; reaction energy -18 ± 1 kJ/mol

COCO.C[CH2:1][OH:2] → COCO.C[CH:1]=[O:2].[H:3][H:4] (loss of hydrogen): broken C1-H3, O2-H4; formed H3-H4; barrier 320 ± 1 kJ/mol; reaction energy 99 ± 1 kJ/mol

CC[OH:3].OC[O:2][CH3:1] → CC[O:3][CH3:1].OC[OH:2] (exchange): broken C1-O2, O3-H4; formed C1-O3, O2-H4; barrier 321 ± 2 kJ/mol; reaction energy -5 ± 1 kJ/mol

CC[OH:3].N[C:1](CO)=[O:2] → CC[O:3][C:1](N)(CO)[OH:2] (addition): broken O3-H4; formed C1-O3, O2-H4; barrier 154 ± 2 kJ/mol; reaction energy 3 ± 2 kJ/mol

CC[OH:3].O=[C:1](CO)[NH2:2] → CC[O:3][C:1](=O)CO.[NH3:2] (exchange): broken C1-N2, O3-H4; formed C1-O3, N2-H4; barrier 170 ± 2 kJ/mol; reaction energy -13 ± 2 kJ/mol

O=[C:1](CO)[NH2:2].OC[CH3:3] → O=[C:1](CO)[CH2:3]CO.[NH3:2] (exchange): broken C1-N2, C3-H4; formed C1-C3, N2-H4; barrier 328 ± 2 kJ/mol; reaction energy 30 ± 2 kJ/mol

N[C:1](CO)=[O:2].OC[CH3:3] → N[C:1](CO)([OH:2])[CH2:3]CO (addition): broken C3-H4; formed C1-C3, O2-H4; barrier 330 ± 2 kJ/mol; reaction energy 1 ± 2 kJ/mol

C[CH2:5][OH:6].C[N:3]([CH2:1][OH:2])[CH3:4] → C[CH3:5].C[N:3]=[CH2:4].[CH2:1]=[O:2].[OH2:6] (fragmentation): broken C1-N3, O2-H7, C4-H8, C5-O6; formed H7-O6, H8-C5; barrier 347 ± 3 kJ/mol; reaction energy 103 ± 2 kJ/mol

CC[OH:3].O[CH2:1][OH:2] → CC[OH:3].O[CH:1]=[O:2].[H:4][H:6] (loss of hydrogen): broken C1-H4, O2-H5, O3-H6; formed H4-H6, H5-O3; barrier 216 ± 1 kJ/mol; reaction energy 43 ± 1 kJ/mol

C[CH2:2][OH:3].OC[OH:1] → C[CH2:2][O:1]CO.[OH2:3] (exchange): broken O1-H4, C2-O3; formed O1-C2, H4-O3; barrier 318 ± 2 kJ/mol; reaction energy -16 ± 1 kJ/mol